[1,4] shift of a group, calculated barrier and reaction energy (gas phase, electronic energies; closed-shell steps only; from a machine-learned potential)

barrier, reaction energy in kcal/mol
CCC#CSOBr → CCC(Br)=C=S=O: 7.0 ± 2.2, -33.3 ± 0.5
CC(F)C(=S)OOF → CC(F)/C(O[O-])=[S+]/F: 25.9 ± 2.1, -22.2 ± 0.6
[N-]=[N+]=CC1CO1 → C1=CN=NOC1: 32.7 ± 0.5, +1.0 ± 0.4
CC(=O)CC=[N+]=[N-] → C=C/N=N\C(C)=O: 51.8 ± 2.1, +9.7 ± 0.5
CS(=O)C=[N+]=[N-] → C/N=N\C=S=O: 53.8 ± 0.5, +0.7 ± 0.4
[N-]=[N+]=CCN → C=C/N=N\N: 53.8 ± 0.3, +13.7 ± 0.4
COCC=[N+]=[N-] → C=C/N=N\OC: 55.5 ± 0.4, +18.1 ± 0.4
[N-]=[N+]=COc1ccccc1 → O=C/N=N\c1ccccc1: 56.0 ± 2.1, -12.1 ± 0.7
[N-]=[N+]=CCO → C=C/N=N\O: 58.4 ± 0.4, +18.1 ± 0.4
C=C/C(SC)=C(/N)O → CC/C=C(\[S-])C(=[NH2+])O: 62.4 ± 2.1, +5.7 ± 0.6
[N-]=[N+]=CC(F)(F)F → F/N=N\C=C(F)F: 68.2 ± 0.5, +43.5 ± 0.5
CS(=O)(=O)C=[N+]=[N-] → CN=[N+]=CS(=O)[O-]: 72.5 ± 0.6, +36.7 ± 0.5